[1,5] shift of a group: 12 computed examples (electronic energies, gas phase; closed-shell steps only; from a machine-learned potential)

barrier, reaction energy in kcal/mol
- C[C@H]1CC(N=S)=C2C[C@@H]21 → CC1C=C2CSN=C2C1: 11.9 ± 2.1, -76.4 ± 2.1
- CC(=O)C1C=CC(CO)=[NH+]1 → CC(=O)[NH+]1C=CC=C1CO: 28.2 ± 0.7, 20.4 ± 0.7
- CC1(CN)N=CC=C1O → CC1=NC=CC1(O)CN: 34.7 ± 0.6, 11.3 ± 0.6
- CC1(N)N=CC(Br)=C1N → CC1(N)C(Br)=CN=C1N: 45.9 ± 0.6, 1.0 ± 0.6
- NC1(CO)C=CC=C1 → NC1C=CC=C1CO: 49.5 ± 0.6, 0.1 ± 0.6
- C=C(C)C#CSN(C)C → CC(=C=C=S)CN(C)C: 55.7 ± 0.6, -5.8 ± 0.6
- CC1(N)N=CC(Br)=C1N → Cn1cc(Br)c(N)c1N: 60.4 ± 0.6, 2.5 ± 0.7
- C#C/C(N)=C(\SC)N(C)C → CC=C=C(N)C(=S)N(C)C: 61.5 ± 0.7, -20.1 ± 0.7
- C=CC=C=C(F)OC → COC#C/C=C\CF: 64.6 ± 0.6, 9.8 ± 0.6
- O=C=C1N=CC(O)CS1 → O=C(O)C1=NC=CCS1: 71.4 ± 0.7, -28.8 ± 0.6
- CCC(C)C/C(C)=N\C=N → C=C(C)/N=C\NC(C)CC: 73.2 ± 0.7, 5.6 ± 0.7
- CC1(N)N=CC(Br)=C1N → Cc1c(N)c(Br)cn1N: 73.7 ± 0.6, 20.7 ± 0.6